Computed reactions, easiest found (electronic energies, gas phase; reactants and products apart)

**C#C/C(OC)=C1/COCC1=C**

| product | reaction energy (kcal/mol) | barrier (kcal/mol) | kind |
|---|---|---|---|
| COC1=C=CCC2=C1COC2 | 3.2 ± 0.5 | 29.8 ± 0.5 | ring closure (ring of 6) |
| C=C=C=C1COCC1=C.C=O | 18.4 ± 0.5 | 53.9 ± 0.5 | loss of formaldehyde |
| C=C=C(OC)C1=COCC1=C | -8.0 ± 0.5 | 68.7 ± 0.4 | [1,5] hydrogen shift |

**C/C(Cl)=C/[SiH3].Cl/C=C\CBr**

| product | reaction energy (kcal/mol) | barrier (kcal/mol) | kind |
|---|---|---|---|
| C=C(Cl)[C@H]([SiH3])[C@@H](Cl)CCBr | -20.8 ± 0.7 | 37.0 ± 0.7 | addition |
| C=C(Cl)[C@H]([SiH3])[C@H](Cl)CCBr | -21.5 ± 0.7 | 37.2 ± 0.7 | addition |
| C[C@](Cl)(C[SiH3])[C@@H](Cl)/C=C/Br | -20.9 ± 0.7 | 37.6 ± 0.7 | addition |
| C=C(Cl)[C@H]([SiH3])[C@H](CCl)CBr | -21.8 ± 0.7 | 39.8 ± 0.7 | addition |
| C[C@H](Cl)[C@@H]([SiH3])[C@@H](Cl)/C=C/Br | -18.5 ± 0.7 | 41.3 ± 0.7 | addition |
| C[C@](Cl)(C=[SiH2])[C@H](CCl)CBr | -3.6 ± 0.7 | 44.2 ± 0.7 | addition |

**Fc1nsos[nH]c1=S.NC=C=C(F)Br**

| product | reaction energy (kcal/mol) | barrier (kcal/mol) | kind |
|---|---|---|---|
| N=C/C(=C(\F)Br)C1(S)NSOSN=C1F | -22.4 ± 1.1 | 9.4 ± 1.1 | addition |

**C[C@H]1C[C@@]2(O)[C@@H]1[C@@H]2C**

| product | reaction energy (kcal/mol) | barrier (kcal/mol) | kind |
|---|---|---|---|
| C=C(O)C(C)/C=C/C | -15.3 ± 0.3 | 46.3 ± 0.3 |  |
| CC1=C(O)CC(C)C1 | -33.5 ± 0.3 | 51.4 ± 0.3 |  |
| C[C@H]1CC(=O)[C@@H](C)C1 | -44.1 ± 0.3 | 60.9 ± 0.3 |  |
| CC[C@H]1C(=O)C[C@@H]1C | -24.0 ± 0.3 | 67.7 ± 0.4 |  |
| CC(C)[C@@H]1C(=O)[C@H]1C | -3.2 ± 0.3 | 80.7 ± 0.4 |  |